Computed reactions and their energies (electronic energies, gas phase; relative to separate molecules; ±0.6 kcal/mol)

CPCOC=S.ON1CC1Br
1. CPCO[C@H](S)ON1C[C@H]1Br; reaction energy -7.5 kcal/mol

* * *

O=C1COSNCO1
1. C=NSOCC(=O)O; reaction energy +5.9 kcal/mol
2. OC12COSN1CO2; reaction energy +21.2 kcal/mol
3. OC1=COSNCO1; reaction energy +19.8 kcal/mol
4. O=CCOSNC=O; reaction energy +5.5 kcal/mol

* * *

CN1C=NC(O)N1C
1. CNN(C)/C=N\C=O; reaction energy +2.7 kcal/mol
2. C/N=C/N=C(/O)NC; reaction energy -30.3 kcal/mol
3. C/N=C/N/C(O)=N\C; reaction energy -19.2 kcal/mol

* * *

C[C@]12OCN[C@H]1O2
1. CC1NCOC1=O; reaction energy -33.4 kcal/mol
2. C=C1OCNC1O; reaction energy -7.0 kcal/mol
3. CC1(O)C=NCO1; reaction energy -18.4 kcal/mol